Computed reactions, easiest found (gas phase, electronic energies; products apart; machine-learned potential, ±0.8 kcal/mol)

Reactions of CN(C)C(=O)N(C)N[SiH](C)C

| product | reaction energy (kcal/mol) | barrier (kcal/mol) | kind |
|---|---|---|---|
| CN(C)C1(O)N(C)N1[SiH](C)C | 33.9 | 54.0 |  |
| C=NC(=O)N(C)C.C[SiH](C)N | -5.6 | 65.2 |  |
| CN[SiH](C)N(C)C(=O)N(C)C | -32.7 | 73.5 |  |